Lowest calculated barriers found (electronic energies, gas phase; reactants and products apart)

# O=C=NSN1O[C@@H]2C[C@@]21Cl
- O=C=NS/N=C(\Cl)CC=O: barrier 0.42 ± 0.09 eV; reaction energy -3.30 ± 0.03 eV


# OCN[C@@H](S)[C@H]1CCS1
- OC[NH2+][C@@H]([S-])[C@H]1CCS1: barrier 1.31 ± 0.03 eV; reaction energy 0.71 ± 0.03 eV
- C=O.N[C@@H](S)[C@H]1CCS1: barrier 1.89 ± 0.03 eV; reaction energy 0.77 ± 0.03 eV
- OC/N=C/C1CCS1.S: barrier 1.90 ± 0.03 eV; reaction energy 0.77 ± 0.03 eV
- C=N[C@@H](S)[C@H]1CCS1.O: barrier 2.54 ± 0.03 eV; reaction energy 0.59 ± 0.03 eV
- C=C.OCNC(S)C=S: barrier 2.70 ± 0.09 eV; reaction energy 1.27 ± 0.03 eV


# C#CC(C)(O)Br.NC(=O)C1=CS1
- C=C(Br)C(C)=O.N=C(O)C1=CS1: barrier 1.05 ± 0.04 eV; reaction energy -0.63 ± 0.04 eV
- CC(O)(Br)/C=C/OC(=N)C1=CS1: barrier 1.58 ± 0.04 eV; reaction energy -0.82 ± 0.04 eV
- C=C(OC(=N)C1=CS1)C(C)(O)Br: barrier 2.77 ± 0.04 eV; reaction energy -0.88 ± 0.04 eV